Computed reactions and their energies (electronic energies, gas phase; reactants and products apart; closed-shell steps only; machine-learned potential)

**N/C=C/CF.O=C(Cl)N1CN1**

| product | reaction energy (kJ/mol) |
|---|---|
| NC1C(CF)[NH+]1C/N=C(\[O-])Cl | -98 ± 3 |

**C=C1CCOC1(C)C**

| product | reaction energy (kJ/mol) |
|---|---|
| C=C(C)C(=C)CCO | 46 ± 1 |
| CC(C)=C(C)CC=O | 5 ± 1 |
| C=CC(=C)C(C)(C)O | 40 ± 1 |
| C=C1CC1(C)C.C=O | 204 ± 1 |